Easiest reactions found, calculated (gas phase, no zero-point energy; reactants and products apart)

**C1=CCC=NN=1.N/C=C/[S+]1[BH2-]C1**

| product | barrier (kJ/mol) | reaction energy (kJ/mol) | kind |
|---|---|---|---|
| NC1C2=CCC(N=N2)C1[S+]1[BH2-]C1 | 75 ± 4 | -94 ± 4 | [4+2] cycloaddition |
| N=CC(C1CC=C=NN1)[S+]1[BH2-]C1 | 85 ± 4 | -79 ± 4 | addition |


**CC(O)([SiH3])[SiH2]N=O**

| product | barrier (kJ/mol) | reaction energy (kJ/mol) | kind |
|---|---|---|---|
| C[C@](O)([SiH3])[Si@H]1NO1 | 168 ± 9 | -137 ± 9 |  |
| C[C@]1([SiH3])O[Si@@H]1N=O.[H][H] | 225 ± 9 | +81 ± 9 | loss of hydrogen |
| CC(O)([SiH3])/[SiH]=N\O | 251 ± 9 | +2 ± 9 | [1,3] hydrogen shift |
| CC1([SiH2]N=O)O[SiH2]1.[H][H] | 256 ± 9 | +81 ± 9 | loss of hydrogen |
| CC1([SiH3])O[SiH2]1.N=O | 259 ± 9 | +64 ± 9 |  |